Hydrogen transfer between molecules: 25 computed examples (gas phase, no zero-point energy; relative to the pair in contact; products in contact)

barrier, reaction energy in eV
O=C/C=C/c1cccs1.[OH-] | O.O=C/C=[C-]/c1cccs1 | 0.15 ± 0.03 | -0.05 ± 0.03
C=CCCN.[OH-] | C=[C-]CCN.O | 0.71 ± 0.02 | 0.67 ± 0.02
C[O-].O=C/C=C/Cc1ccccc1 | CO.[O-]C=C=CCc1ccccc1 | 0.25 ± 0.02 | 0.08 ± 0.02
NCF.[NH4+] | N.[NH3+]CF | 0.06 ± 0.01 | -0.01 ± 0.01
O=C/C=C/Oc1ccccc1.[BH4-] | B.[O-]/C=C\COc1ccccc1 | 0.44 ± 0.04 | 0.24 ± 0.04
CS(=O)(=O)/C=C/C=O.[BH4-] | B.CS(=O)(=O)C/C=C/[O-] | 0.56 ± 0.03 | 0.47 ± 0.03
C[Si](C)(C)CN.[OH-] | C[Si](C)(C)[CH-]N.O | 0.40 ± 0.02 | 0.31 ± 0.02
O=C/C=C/CO.[CH2-]C#N | CC#N.O=C/C=[C-]/CO | 0.95 ± 0.03 | 0.63 ± 0.03
C=C[O-].CC(=O)CN | C=C([O-])CN.C=CO | 0.40 ± 0.02 | 0.27 ± 0.02
CS(=O)CN.C[O-] | C/S([O-])=C/N.CO | 0.32 ± 0.02 | 0.26 ± 0.02
C[O-].NCc1ccc(Cl)cc1 | CO.NCc1c[c-]c(Cl)cc1 | 0.10 ± 0.03 | -0.01 ± 0.03
C=C/C=C/C=O.[BH4-] | B.C/C=C/C=C\[O-] | 0.43 ± 0.02 | 0.10 ± 0.02
C=C(C)/C=C\C=O.[BH4-] | B.C=C(C)C/C=C\[O-] | 0.60 ± 0.02 | 0.39 ± 0.02
NCc1ccco1.[NH4+] | N.[NH3+]Cc1ccco1 | 0.16 ± 0.02 | 0.03 ± 0.02
O=C/C=C/c1cccs1.[OH-] | O.O=C/C=C/c1[c-]ccs1 | 0.21 ± 0.03 | 0.04 ± 0.03
Cc1ccc(CN)cc1.[NH4+] | Cc1ccc(C[NH3+])cc1.N | 0.03 ± 0.03 | -0.15 ± 0.03
C=C(C)/C=C/C=O.[BH4-] | B.C=C(C)C/C=C\[O-] | 0.32 ± 0.02 | 0.19 ± 0.02
CN(C)/C=C/C=O.[OH-] | CN(C)C=C=C[O-].O | 0.67 ± 0.02 | 0.51 ± 0.02
CC(=O)CN.[OH-] | C/C([O-])=C/N.O | 0.12 ± 0.02 | -0.45 ± 0.02
CC(=O)O/C=C/C=O.[BH4-] | B.CC(=O)OC/C=C\[O-] | 0.52 ± 0.03 | 0.17 ± 0.03
C[O-].NCc1ccc([N+](=O)[O-])cc1 | CO.NCC1=C=CC(=[N+]([O-])[O-])C=C1 | 0.25 ± 0.04 | 0.23 ± 0.04
N/C=C\C=O.[NH4+] | N.[NH2+]=C/C=C\O | 0.38 ± 0.02 | -0.04 ± 0.02
CN.[N-]=[N+]=[N-] | C[NH-].[N-]=[N+]=N | 2.33 ± 0.02 | 2.28 ± 0.02
C=C[O-].COC(=O)/C=C\C=O | C=CO.COC(=O)C=C=C[O-] | 0.51 ± 0.02 | 0.44 ± 0.02
C[O-].O=C/C=C/CF | CO.O=[C-]/C=C/CF | 0.43 ± 0.02 | 0.35 ± 0.02